Isomers, calculated energies in kJ/mol (gas phase, electronic energies; best shapes found; ±2 kJ/mol)

| isomer | energy |
|---|---|
| C/C=N\C1=NCCS1 | 0 |
| C=C/N=C1\NCCS1 | 12 |
| C/C=N\[C@@]12NC[C@@H]1S2 | 164 |
| C=C/N=C1\[NH2+]C[CH-]S1 | 327 |

| isomer | energy |
|---|---|
| C/C=C/C(=C=O)C(=O)C(C)C | 0 |
| C=C(C)/C(O)=C(C=O)/C=C/C | 54 |
| C/C=C/C(=C=O)C(O)=C(C)C | 66 |